Calculated relative energies of isomers, kcal/mol (gas phase, electronic energies; best shapes found)

CC1=NO[C@H](NC#N)C[Si@@H]1C < C[Si@H]1C[C@H]2N[C@]1(C)N(C#N)O2 < CC1=N[C@@H](ON=C=N)C[Si@@H]1C
0.0, 4.5 ± 0.8, 18.8 ± 0.8

N#CC(=O)CP < P/C=C1\C=NO1 < C1=NOC12CP2 < O=N/C=C1/CP1 < C1P2[C@H]3NO[C@@]132 < [C]1NOC12CP2
0.0, 62.8 ± 0.4, 64.0 ± 0.4, 70.1 ± 0.4, 86.3 ± 0.5, 102.0 ± 0.4

C#CC1(N)C/C(=N/CC)OS1 < C=C1[C@H]2/C(=N\CC)OS[C@@]12N < C#CC1(N)C=C(NCC)OS1 < C#CC(N)(C=C=NCC)SO
0.0, 6.2 ± 0.8, 7.0 ± 0.8, 24.6 ± 0.8

CC(CCl)OC(=O)S < CC(Cl)COC(=O)S < CC(S)COC(=O)Cl < C[C@H]1CO[C@](S)(Cl)O1 < CC(O)COC(=S)Cl < CC(CO)OC(=S)Cl < C=CCOC(O)(S)Cl
0.0, 1.2 ± 0.6, 4.5 ± 0.6, 20.1 ± 0.6, 22.8 ± 0.6, 23.1 ± 0.6, 34.2 ± 0.6

CC1(C)NC(=S)C=NC1Cl < CC1(C)NC(S)=CN=C1Cl < CC1=NC(S)=CN(C)C1Cl < CC1(C)N=C(S)C=NC1Cl < CC1(C)C(Cl)=N[C@H]2[C@H](S)N21 < CC(C)=N/C(S)=C\N=C\Cl < C=C(C)/N=C(/S)C/N=C/Cl
0.0, 9.1 ± 0.7, 11.0 ± 0.7, 11.4 ± 0.7, 27.5 ± 0.7, 29.4 ± 0.7, 33.1 ± 0.7

CC1=CCC(C)(O)C1=O < C=C1CCC(C)(O)C1=O < CC(=O)CCC(C)=C=O < C[C@@]12CC[C@@](C)(O1)C2=O
0.0, 6.8 ± 0.4, 17.8 ± 0.4, 23.6 ± 0.4